Easiest reactions found, calculated (electronic energies, gas phase; products apart; closed-shell steps only; machine-learned potential, ±0.6 kcal/mol)

# C/C=N/NC(C)C(C)C
  C=CC(C)C.CCN=N   ΔE 26.3 kcal/mol, barrier 57.9 kcal/mol
  C=CNNC(C)C(C)C   ΔE 11.4 kcal/mol, barrier 69.3 kcal/mol
  C/C=N/N.C=CC(C)C   ΔE 21.3 kcal/mol, barrier 80.0 kcal/mol
  C.C/C=N/NC=C(C)C   ΔE 17.7 kcal/mol, barrier 106.8 kcal/mol